Calculated start, saddle point and product (gas phase, electronic energies; machine-learned potential, ±0.5 kcal/mol)

O[C@@H]1CC(=S)[C@@H](F)CO1 → C=C(S)C(F)COC=O

Start (Å)
O 0.53 0.65 1.98
C 1.10 -0.07 0.92
C 1.12 0.75 -0.38
C -0.30 0.91 -0.81
S -1.14 2.29 -0.78
C -0.97 -0.43 -1.04
F -0.28 -1.12 -2.02
C -0.87 -1.20 0.27
O 0.47 -1.30 0.71
H -0.07 1.32 1.63
H 2.11 -0.33 1.22
H 1.59 1.72 -0.22
H 1.67 0.18 -1.12
H -2.00 -0.31 -1.36
H -1.50 -0.72 1.02
H -1.22 -2.22 0.11

Saddle point (Å), 27.3 kcal/mol above the start
O 0.35 0.64 1.94
C 0.95 -0.19 1.19
C 1.21 0.83 -0.77
C -0.16 0.86 -0.79
S -1.06 2.08 0.01
C -0.88 -0.42 -1.07
F -0.20 -1.19 -2.00
C -0.94 -1.20 0.24
O 0.39 -1.32 0.74
H -0.36 1.32 1.35
H 2.03 -0.29 1.28
H 1.76 1.72 -0.50
H 1.74 0.02 -1.26
H -1.89 -0.24 -1.44
H -1.58 -0.68 0.95
H -1.29 -2.21 0.07

Product (Å), -1.8 kcal/mol from the start
O 0.33 0.22 2.35
C 0.95 -0.66 1.82
C 1.10 1.18 -1.44
C -0.07 0.91 -0.86
S -1.00 2.18 -0.04
C -0.74 -0.43 -0.97
F -0.07 -1.22 -1.89
C -0.80 -1.20 0.34
O 0.52 -1.45 0.84
H -0.86 1.69 1.20
H 1.97 -0.95 2.08
H 1.54 2.17 -1.36
H 1.61 0.43 -2.02
H -1.76 -0.29 -1.33
H -1.39 -0.66 1.07
H -1.24 -2.18 0.15

Changing bonds at start, saddle and product (Å; atoms numbered as listed): O1–H10 0.96, 1.14, 2.22; C2–C3 1.54, 2.23, 3.75; S5–H10 2.81, 1.69, 1.34


C=C=CC(C)(C)C(C)(C)O → C=CC=C(C)C.CC(C)=O (loss of acetone)

Start (Å)
C -2.42 -0.37 2.66
C -1.94 -0.38 1.45
C -1.45 -0.37 0.23
C -0.24 0.43 -0.22
C -0.59 1.06 -1.57
C 0.06 1.55 0.78
C 0.98 -0.54 -0.33
C 2.29 0.18 -0.62
C 0.76 -1.63 -1.39
O 1.19 -1.17 0.93
H -2.08 -1.07 3.40
H -3.18 0.35 2.95
H -1.95 -0.98 -0.52
H -0.92 0.32 -2.30
H -1.40 1.77 -1.44
H 0.26 1.60 -1.99
H 0.81 2.23 0.38
H 0.41 1.15 1.73
H -0.85 2.12 0.97
H 3.08 -0.56 -0.69
H 2.54 0.86 0.18
H 2.24 0.73 -1.56
H -0.16 -2.18 -1.21
H 1.59 -2.33 -1.34
H 0.73 -1.21 -2.39
H 0.35 -1.55 1.21

Saddle point (Å), 43.4 kcal/mol above the start
C -2.12 -0.77 2.60
C -1.42 -0.69 1.48
C -1.46 -0.21 0.18
C -0.48 0.67 -0.30
C -0.61 1.13 -1.73
C 0.01 1.73 0.67
C 1.05 -0.71 -0.18
C 2.24 0.18 -0.45
C 0.74 -1.69 -1.29
O 1.01 -1.18 1.03
H -1.75 -1.34 3.45
H -3.07 -0.26 2.72
H -2.00 -0.79 -0.56
H -1.07 0.37 -2.35
H -1.23 2.03 -1.77
H 0.36 1.39 -2.16
H 0.81 2.33 0.23
H 0.36 1.29 1.60
H -0.81 2.41 0.91
H 3.10 -0.47 -0.60
H 2.45 0.81 0.41
H 2.13 0.79 -1.34
H -0.15 -2.27 -1.05
H 1.58 -2.39 -1.36
H 0.62 -1.21 -2.25
H -0.18 -1.14 1.42

Product (Å), -10.9 kcal/mol from the start
C -2.44 -1.55 1.20
C -1.61 -0.50 1.12
C -1.50 0.33 -0.07
C -0.74 1.43 -0.22
C -0.76 2.19 -1.50
C 0.14 2.01 0.85
C 1.70 -1.20 0.28
C 2.37 -0.33 -0.76
C 1.00 -2.43 -0.24
O 1.72 -0.92 1.45
H -2.50 -2.15 2.10
H -3.08 -1.82 0.37
H -2.12 0.02 -0.91
H -1.43 1.74 -2.23
H -1.07 3.23 -1.33
H 0.25 2.25 -1.94
H 1.13 2.23 0.45
H 0.27 1.35 1.71
H -0.28 2.95 1.20
H 3.04 -0.93 -1.39
H 2.93 0.46 -0.27
H 1.61 0.10 -1.41
H 0.50 -2.94 0.58
H 1.72 -3.09 -0.71
H 0.27 -2.15 -1.00
H -0.98 -0.27 1.97

Bond lengths, start to saddle to product (Å; atoms in order): C4–C7 1.57, 2.06, 3.62; O10–H26 0.96, 1.25, 2.83; C2–H26 2.58, 1.32, 1.08